Lowest calculated barriers found (gas phase, electronic energies; relative to separate molecules; ±4 kJ/mol)

reaction, barrier, reaction energy (kJ/mol)
C=C=C=COC.O=NC1=C(F)C1>>C=C=C1[C@H](OC)ON=C2C[C@]12F  46  -273
C=C=C=COC.O=NC1=C(F)C1>>C=C1ON=C2CC2(F)/C1=C/OC  55  -328